Calculated start, saddle point and product (gas phase, no zero-point energy; ±0.03 eV)

FC1=C[C@H]2C[C@@H]1C2 → FC1=CC[C@@H]2C[C@H]12 ([1,3] shift of a group)

Reactant (Å):
F -2.26 -0.22 1.45
C -1.06 -0.14 0.88
C 0.15 -0.33 1.39
C 1.02 -0.06 0.15
C 0.34 1.22 -0.42
C -0.86 0.23 -0.58
C 0.23 -0.83 -0.95
H 0.47 -0.61 2.38
H 2.10 -0.15 0.26
H 0.75 1.54 -1.38
H 0.21 2.06 0.26
H -1.73 0.43 -1.18
H -0.01 -1.87 -0.76
H 0.63 -0.69 -1.95

Transition state (Å), 1.61 eV above it:
F 1.26 2.43 0.07
C 0.54 1.32 -0.09
C 0.77 0.35 -1.03
C -0.08 -0.79 -0.54
C -1.30 -0.12 0.07
C -0.48 0.93 0.80
C 0.67 -1.25 0.71
H 1.56 0.31 -1.76
H -0.26 -1.58 -1.27
H -1.99 0.34 -0.66
H -1.85 -0.79 0.73
H -0.82 1.55 1.61
H 0.52 -2.26 1.07
H 1.63 -0.80 0.93

Product (Å), at -0.88 eV:
F 1.45 2.25 0.10
C 0.56 1.25 0.04
C 0.92 0.01 -0.67
C -0.30 -0.87 -0.46
C -1.34 -0.05 0.31
C -0.63 1.24 0.62
C 0.99 -1.20 0.23
H 1.48 0.04 -1.59
H -0.63 -1.52 -1.25
H -2.23 0.11 -0.30
H -1.66 -0.57 1.21
H -1.03 2.03 1.24
H 1.53 -2.06 -0.13
H 1.06 -1.02 1.30

Changing bonds at start, saddle and product (Å; atoms numbered as listed): C6-C7 1.56, 2.47, 2.96; C3-C7 2.39, 2.36, 1.51


C=C1CNCC1(C)S → C[C@@]12CNC[C@]1(C)S2

Reactant (Å):
C 1.11 -1.52 -0.88
C 0.19 -0.58 -0.65
C -0.79 -0.02 -1.67
N -1.56 1.03 -0.99
C -0.71 1.45 0.13
C 0.00 0.18 0.64
C 1.27 0.46 1.42
S -1.24 -0.70 1.68
H 1.19 -2.00 -1.84
H 1.80 -1.84 -0.11
H -0.23 0.43 -2.50
H -1.45 -0.77 -2.08
H -2.39 0.61 -0.60
H 0.05 2.14 -0.23
H -1.30 1.95 0.90
H 1.75 -0.46 1.75
H 1.98 1.01 0.79
H 1.05 1.06 2.30
H -0.68 -1.91 1.59

Transition state (Å), 2.36 eV above it:
C 0.83 -1.78 -0.55
C 0.14 -0.57 -0.56
C -0.88 -0.10 -1.55
N -1.13 1.28 -1.15
C -0.80 1.47 0.27
C 0.07 0.26 0.65
C 1.37 0.60 1.36
S -0.98 -0.97 1.60
H 0.71 -2.46 -1.38
H 1.79 -1.81 -0.04
H -0.48 -0.16 -2.56
H -1.75 -0.76 -1.49
H -2.07 1.57 -1.37
H -0.24 2.40 0.40
H -1.68 1.51 0.91
H 1.92 -0.30 1.61
H 1.99 1.24 0.73
H 1.15 1.13 2.28
H 0.06 -2.01 0.50

Product (Å), at -0.47 eV:
C 0.80 -1.78 -0.59
C -0.21 -0.70 -0.32
C -0.84 0.01 -1.51
N -1.43 1.26 -1.00
C -0.60 1.63 0.15
C -0.05 0.33 0.74
C 1.13 0.41 1.66
S -1.35 -0.91 1.09
H 0.34 -2.59 -1.15
H 1.62 -1.38 -1.19
H -0.05 0.25 -2.22
H -1.59 -0.58 -2.02
H -2.35 1.03 -0.64
H 0.26 2.22 -0.20
H -1.16 2.22 0.86
H 1.46 -0.58 1.96
H 1.96 0.91 1.15
H 0.88 0.97 2.55
H 1.20 -2.19 0.33

Bond lengths, start to saddle to product (Å; atoms in order): S8-H19 1.34, 1.84, 2.95; C1-H19 3.07, 1.32, 1.09; C2-S8 2.74, 2.47, 1.83


C=C(N)C/C(OC)=C1\CC1C → C=C(N)C=C=C1CC1C.CO (loss of methanol)

Reactant (Å):
C -0.95 -0.37 3.16
C -1.24 0.37 2.08
N -1.16 1.77 2.06
C -1.81 -0.23 0.83
C -0.93 -0.08 -0.39
O -1.68 -0.27 -1.51
C -0.96 -0.28 -2.73
C 0.37 0.17 -0.36
C 1.54 0.38 0.50
C 1.68 0.35 -1.02
C 2.40 -0.80 -1.67
H -0.57 0.08 4.06
H -1.12 -1.43 3.15
H -0.60 2.16 2.80
H -0.87 2.13 1.16
H -2.01 -1.28 0.99
H -2.76 0.26 0.60
H -1.70 -0.42 -3.52
H -0.43 0.66 -2.89
H -0.24 -1.10 -2.75
H 1.65 1.34 1.00
H 1.93 -0.46 1.05
H 1.85 1.32 -1.48
H 2.18 -1.73 -1.13
H 2.09 -0.94 -2.70
H 3.47 -0.64 -1.66

Transition state (Å), 3.40 eV above it:
C -1.60 -0.27 3.40
C -1.37 0.30 2.21
N -1.19 1.69 2.08
C -1.41 -0.45 0.95
C -0.48 -0.13 -0.09
O -1.41 -0.20 -1.35
C -1.26 -1.40 -2.15
C 0.74 0.31 -0.31
C 2.04 0.60 0.30
C 1.75 0.95 -1.16
C 2.43 0.17 -2.25
H -1.65 0.32 4.31
H -1.77 -1.33 3.48
H -0.81 2.12 2.91
H -0.65 1.94 1.26
H -1.62 -1.51 1.06
H -2.16 -0.25 -0.55
H -2.01 -1.35 -2.94
H -0.26 -1.39 -2.57
H -1.42 -2.27 -1.52
H 2.09 1.41 1.02
H 2.71 -0.22 0.49
H 1.60 2.00 -1.37
H 2.55 -0.87 -1.95
H 1.86 0.19 -3.17
H 3.42 0.58 -2.46

Product (Å), at +0.88 eV:
C -2.80 -0.61 2.47
C -1.65 -0.17 1.93
N -1.37 1.20 1.76
C -0.65 -1.09 1.40
C 0.45 -0.67 0.80
O -1.17 1.73 -1.20
C -1.52 0.51 -1.80
C 1.48 -0.21 0.18
C 2.87 0.27 0.19
C 2.06 0.24 -1.10
C 2.41 -0.77 -2.17
H -3.54 0.07 2.87
H -3.00 -1.67 2.50
H -1.97 1.79 2.32
H -0.40 1.41 1.95
H -0.84 -2.15 1.52
H -1.28 1.63 -0.24
H -2.48 0.13 -1.43
H -1.62 0.69 -2.87
H -0.77 -0.26 -1.64
H 3.07 1.23 0.65
H 3.65 -0.47 0.30
H 1.69 1.20 -1.45
H 2.73 -1.71 -1.71
H 1.54 -0.98 -2.79
H 3.21 -0.40 -2.80

Bond lengths, start to saddle to product (Å; atoms in order): C4-H17 1.09, 1.69, 3.25; C5-O6 1.36, 1.57, 3.52; O6-H17 2.43, 1.10, 0.97